[1,3] hydrogen shift, calculated (gas phase, electronic energies; closed-shell steps only; machine-learned potential, ±0.7 kcal/mol)

(barrier, reaction energy; kcal/mol)
CC(C)=CN(N)[C@@]1(N)C[C@@H]1C → CC(C)=[C-]N([NH3+])[C@@]1(N)C[C@@H]1C: 70, 70
C=CC#CC(C#N)C=O → C=CC#C/C(C#N)=C/O: 61, -5
C=C(S)B1OCC1=C → C=C1COB1C(C)=S: 60, 1
CCC(CC)/C(C)=N/CN → CCC(CC)=C(C)NCN: 69, 4
CC(=N)C#CC(C)CN(C)C → C=C(N)C#CC(C)CN(C)C: 69, 4
CC1OC=CC1=S → Cc1occc1S: 59, -4